Computed reactant, transition state and product (gas phase, no zero-point energy; from a machine-learned potential, ±0.6 kcal/mol)

CO[C@@]1([C@@H](C)F)CO1 → CO/C(CO)=C(\C)F

Reactant (Å):
C 0.36 2.23 -0.32
O 0.55 0.90 0.16
C -0.26 -0.06 -0.40
C 0.02 -1.42 0.22
C 0.97 -1.41 1.39
F -1.20 -1.97 0.65
C -1.56 0.22 -1.01
O -0.38 -0.06 -1.81
H 1.22 2.79 0.03
H -0.55 2.66 0.09
H 0.33 2.25 -1.41
H 0.37 -2.08 -0.57
H 0.60 -0.77 2.18
H 1.94 -1.05 1.07
H 1.07 -2.43 1.77
H -2.31 -0.55 -1.02
H -1.91 1.24 -1.08

Transition state (Å), 56.6 kcal/mol above it:
C 0.39 2.22 -0.43
O 0.34 1.07 0.45
C -0.49 0.12 0.15
C -0.14 -1.21 0.52
C 1.01 -1.54 1.41
F -1.23 -2.03 0.74
C -1.40 0.16 -1.04
O -0.41 -0.36 -1.90
H 1.26 2.78 -0.12
H -0.51 2.82 -0.31
H 0.49 1.86 -1.45
H 0.04 -1.19 -0.80
H 0.75 -1.40 2.46
H 1.86 -0.90 1.17
H 1.30 -2.58 1.27
H -2.27 -0.49 -0.90
H -1.73 1.16 -1.30

Product (Å), at -7.7 kcal/mol:
C 0.68 1.97 -0.58
O 0.92 0.65 -0.11
C -0.19 -0.16 -0.09
C -0.35 -0.97 0.95
C 0.49 -1.07 2.17
F -1.37 -1.86 0.93
C -1.11 -0.14 -1.28
O -0.42 -0.32 -2.50
H 1.62 2.50 -0.45
H -0.09 2.46 0.01
H 0.41 1.97 -1.63
H 0.10 -1.13 -2.43
H -0.13 -0.96 3.06
H 1.25 -0.31 2.16
H 0.97 -2.05 2.22
H -1.88 -0.90 -1.13
H -1.61 0.83 -1.37

Changing bonds at start, saddle and product (Å; atoms numbered as listed): C3-O8 1.42, 2.11, 2.42; C4-H12 1.09, 1.33, 3.41; O8-H12 2.48, 1.45, 0.96